Loss of carbon monoxide, calculated barrier (electronic energies, gas phase; relative to the pair in contact; closed-shell steps only; from a machine-learned potential)

barrier in eV
- O=C/C=C\C(F)F.[Br-] → C=CC(F)F.[Br-].[C-]#[O+]: 2.88 ± 0.02
- C[S-].O=C/C=C/Oc1ccccc1 → C=COc1ccccc1.C[S-].[C-]#[O+]: 2.16 ± 0.04
- N#C/C=C/C=O.[Br-] → C=CC#N.[Br-].[C-]#[O+]: 2.34 ± 0.02
- O=C/C=C/OC(F)(F)F.[Cl-] → C=COC(F)(F)F.[C-]#[O+].[Cl-]: 2.52 ± 0.03
- C=CC=O.[Cl-] → C=C.[C-]#[O+].[Cl-]: 3.05 ± 0.02
- O=C/C=C\C(F)(F)F.[F-] → C=CC(F)(F)F.[C-]#[O+].[F-]: 1.27 ± 0.03